Isomers, calculated energies in kcal/mol (electronic energies, gas phase; best shapes found)

C#CC1=POC(CO)O1  0.0
O=CCOC(=O)C1=[PH]=C1  1.2 ± 0.6
C#C[C@]12OC[C@H](OP1)O2  4.8 ± 0.6
C#C/C(OCC=O)=[PH+]/[O-]  23.4 ± 0.6
C1=COCC2OPC=1O2  30.3 ± 0.6
C1=COC2COC=1PO2  31.0 ± 0.6

---

C[C@H]1OC(=O)[C@H]2O[C@@H]12  0.0
C/C=C\OC(=O)C=O  1.2 ± 0.3
C[C@H]1O[C@H]2C(=O)O[C@@H]12  16.2 ± 0.3
O=C1C[C@H]2O[C@@H]1[C@H]2O  17.6 ± 0.3
CC(C=O)OC=C=O  28.8 ± 0.3

---

CC1OC(N)=CC=C1F  0.0
CC1(N)C=CC(F)=CO1  3.8 ± 0.6
C/C(N)=C/C=C(/F)C=O  3.8 ± 0.7

---

CC/C(C)=C/SC  0.0
C=CC(C)CSC  4.0 ± 0.5
CSCC1(C)CC1  8.5 ± 0.5